Addition, calculated barrier and reaction energy (gas phase, electronic energies; relative to separate molecules; closed-shell steps only; machine-learned potential)

(barrier, reaction energy; kcal/mol)
O=[N+]([O-])/C=C\C(F)(F)F.[N-]=[N+]=N | [N-]=[N+]=NC(C[N+](=O)[O-])C(F)(F)F | 30.8 ± 0.8 | -25.4 ± 0.8
C=C1O[SiH2]1.N=C=CC(N)=S | N=C(/C=C(/N)S)/C=C1/O[SiH2]1 | 24.4 ± 0.7 | -17.4 ± 0.7
C/C=C/[N+](=O)[O-].P | C/C=C/N(O)OP | 36.0 ± 2.1 | -8.1 ± 0.5
C#N.CC/C=C/[N+](=O)[O-] | CCC(C#N)/C=[N+](\[O-])O | 59.8 ± 0.7 | -16.1 ± 0.6
BC.COC/C=C/[N+](=O)[O-] | CBC(CCOC)[N+](=O)[O-] | -0.1 ± 0.7 | -37.7 ± 0.7
C=CC(C)OP.CNC#CCF | C=C[C@@H](C)OP[C@@H]([C]NC)CF | 31.1 ± 0.8 | -15.2 ± 0.8